Calculated start, saddle point and product (gas phase, electronic energies; machine-learned potential, ±2 kcal/mol)

N/N=C1\CC(=S)CO1 → C=C([S-])CC(=O)N=[NH2+] (ring opening)

14
reactant, positions in Å
N -1.715 -1.994 -0.350
N -1.395 -0.847 -1.116
C -0.509 -0.121 -0.578
C 0.233 -0.318 0.712
C 1.233 0.802 0.717
S 2.313 1.157 1.858
C 1.049 1.551 -0.577
O -0.106 1.015 -1.215
H -2.497 -2.428 -0.818
H -2.040 -1.726 0.573
H 0.712 -1.299 0.733
H -0.417 -0.263 1.587
H 0.902 2.616 -0.407
H 1.922 1.412 -1.219

14
transition state, 49.0 kcal/mol above the reactant
N -1.215 -2.311 -0.418
N -0.793 -1.333 -1.250
C -0.492 -0.180 -0.675
C -0.090 0.002 0.779
C 1.181 0.802 0.617
S 2.659 0.229 1.057
C 0.997 1.964 -0.170
O -0.404 0.855 -1.395
H -1.645 -3.067 -0.923
H -1.716 -2.041 0.418
H 0.081 -0.930 1.309
H -0.844 0.603 1.295
H 0.132 2.593 -0.029
H 1.836 2.372 -0.714

14
product, 36.6 kcal/mol relative to the reactant
N -1.635 -2.109 -0.239
N -1.281 -1.371 -1.280
C -0.405 -0.328 -1.003
C 0.150 -0.173 0.413
C 1.259 0.844 0.509
S 2.801 0.353 1.014
C 1.030 2.151 0.181
O -0.113 0.436 -1.902
H -2.352 -2.784 -0.426
H -1.506 -1.805 0.715
H 0.517 -1.135 0.770
H -0.675 0.130 1.068
H 0.063 2.478 -0.176
H 1.830 2.872 0.253

Changing bonds at start, saddle and product (Å; atoms numbered as listed): C7–O8 1.42, 2.17, 2.93